[3,3] sigmatropic shift: 6 computed examples (electronic energies, gas phase; closed-shell steps only; from a machine-learned potential)

reaction energy, barrier in kcal/mol
C=C=NN(C#CO)C(=O)ON → N#CCC(O)=C=NC(=O)ON: -64 ± 1, 14 ± 1
C=COC(C)(P)/C=C/C → C/C(P)=C/C(C)CC=O: -19 ± 1, 27 ± 1
C=C(SS)C(CO)C/N=C\Cl → C=NC(Cl)C/C(=C\CO)SS: +3 ± 1, 31 ± 1
C/C=C1\OC(C)(C)C2=CC21 → CC(C)=C1[C@@H]2C(=O)[C@H](C)[C@H]12: -30 ± 1, 31 ± 1
S=C1CC=N/C(=N\S)S1 → S=C1CC(N=C=NS)S1: +19 ± 1, 58 ± 1
C=C1CCC(=S)C1SC → C=C1CSC(=C)C1SC: +2 ± 1, 58 ± 2